[1,3] hydrogen shift, calculated barrier and reaction energy (gas phase, electronic energies; closed-shell steps only)

(barrier, reaction energy; kJ/mol)
S=C(NCl)NCCl>>S/C(=N/Cl)NCCl  130 ± 2  34 ± 2
CC#CNC(=S)NOC(F)(F)F>>CC#CN/C(S)=N\OC(F)(F)F  136 ± 4  10 ± 4
NC(=O)NC(N)=S>>NC(=O)/N=C(\N)S  140 ± 2  47 ± 2
C=CNC(=S)NC(F)(F)F>>C=CN/C(S)=N\C(F)(F)F  141 ± 3  38 ± 3
CC(C)(C)NC(=S)NS>>CC(C)(C)[NH2+]/C([S-])=N/S  177 ± 3  81 ± 3
NC(=S)Nc1ccc(N)cc1>>N=C([S-])[NH2+]c1ccc(N)cc1  209 ± 3  124 ± 3
C#CNC(=S)NNC(C)=O>>C#C[NH2+]/C([S-])=N/NC(C)=O  222 ± 3  156 ± 3
C=C(C)NC(=S)NOC(F)(F)F>>CC(C)=NC(=S)NOC(F)(F)F  271 ± 4  -3 ± 4
C#CCNC(=S)NS(C)(=O)=O>>C#CCNC(=S)NS(=C)(=O)O  309 ± 3  210 ± 3
FC(F)(F)c1ccc(NC(=S)N[SiH3])cc1>>FC(F)(F)C1=CC/C(=N/C(=S)N[SiH3])C=C1  328 ± 4  120 ± 4